Calculated relative energies of isomers, kJ/mol (gas phase, no zero-point energy; best shapes found; machine-learned potential, ±2 kJ/mol)

C=C(CCC(N)=O)NC=O < CC1(/N=C/O)CCC(=N)O1 < C=C(CCC(N)=O)/N=C/O < C=C(CCC(=N)O)/N=C/O < N[C@@]12CCC(=N[C@@H](O)O1)C2
0, 55, 56, 107, 194

BC1CCC1=O < C/C=C\C1=[O+][BH2-]1 < BC(C=C)C=O < [BH3-]C(C#[O+])C=C
0, 1, 26, 89

C/C=C(\C#N)CCC < CC/C=C(/C#N)CC < C/C=C/C(C#N)CC < CCCC1(C#N)CC1
0, 8, 13, 39

C[C@@H]1C[C@H](C(N)=O)CN1 < C[C@@H]1C[C@@](O)(C=N)CN1 < C[C@@H]1C[C@H](OC=N)CN1 < C[C@@H]1C=C([C@@H](N)O)CN1 < C[C@@H]1C[C@@]2(CN1)O[C@@H]2N
0, 105, 106, 125, 161

CC/C(C)=N\C(=O)O < C/C=C/CNC(=O)O < CCC(O)CN=C=O < CCC(CO)N=C=O < C=C(CC)N=C(O)O < CCC1CN1C(=O)O < CC/C=C/N=C(O)O < C/C=C/CN=C(O)O
0, 1, 39, 41, 62, 73, 81, 89

CN1[C][C@@H](F)[C@@H]2CC[C@@H]21 < CN(C#CF)C1CCC1 < C=[N+](/[C-]=C/F)C1CCC1
0, 119, 142